Hydrogen shift, calculated barrier and reaction energy (electronic energies, gas phase; closed-shell steps only)

(barrier, reaction energy; kcal/mol)
CC1=CP(Br)NCN1>>CC1=CP(Br)[N-]C[NH2+]1  57.5 ± 0.6  +41.0 ± 0.6
C#CC1=NNCCO1>>C#CC1=N[NH2+]C[CH-]O1  76.5 ± 0.6  +66.0 ± 0.6
FCC1=C(Cl)SCC=N1>>FCC1N=C[CH-][S+]=C1Cl  48.2 ± 0.6  +28.5 ± 0.7
C[C@@]12CNN[C@@H]1CNN2>>CC12C[NH2+]N[C-]1CNN2  81.7 ± 0.7  +73.8 ± 0.6
CC1=CP(Br)NCN1>>CC1=CP(Br)[NH2+]C[N-]1  56.5 ± 0.6  +29.6 ± 0.6
C/N=C1/CON(C)CO1>>C[N-]C1=CO[NH+](C)CO1  66.7 ± 0.7  +63.1 ± 0.6
CCC(C)OC1=NCNC1=N>>CCC(C)OC1=[NH+]CN=C1[NH-]  97.8 ± 0.8  +35.1 ± 0.8
CC(=O)C1CC=NSC1=C=O>>C/C([O-])=C1/CCN=[S+]C1=C=O  71.3 ± 2.1  +36.0 ± 2.2
CB(N)N1COC=C1C>>CB(N)[N+]1=COC[C-]1C  65.8 ± 0.6  +38.8 ± 0.6
C=C1CCN/C(=N/CN)C1=S>>C=C1[CH-]C[NH2+]/C(=N/CN)C1=S  71.4 ± 2.1  +56.2 ± 5.8